Calculated barriers (gas phase, electronic energies; relative to separate molecules; closed-shell steps only; ±0.6 kcal/mol)

reactant: O=S=O.c1ccoc1
product: O=S1OC2C=CC1O2
barrier: 25.4 kcal/mol

reactant: O=S=O.c1ccoc1
product: O=S(O)c1ccco1
barrier: 58.7 kcal/mol

reactant: O=S=O.c1ccoc1
product: O=S(O)c1ccoc1
barrier: 60.4 kcal/mol

reactant: O=S=O.c1ccoc1
product: O=S1OC12C=COC2
barrier: 69.6 kcal/mol

reactant: O=S=O.c1ccoc1
product: O=CC1C=CS(=O)O1
barrier: 78.7 kcal/mol

reactant: C=CNC(=C)Br.CONC#CCl
product: C=C/N=C(\Br)C/C(Cl)=C/NOC
barrier: 20.2 kcal/mol

reactant: C=CNC(=C)Br.CONC#CCl
product: C=C(Br)NC(C)C(Cl)=C=NOC
barrier: 21.6 kcal/mol

reactant: C=CNC(=C)Br.CONC#CCl
product: C=CNC(Br)CC(Cl)=C=NOC
barrier: 22.6 kcal/mol

reactant: C[C@H]1C[C@@H]1[C@@H](P)CPF
product: CC1CC2C(P)C[PH]12F
barrier: 59.6 kcal/mol

reactant: C[C@H]1C[C@@H]1[C@@H](P)CPF
product: C[C@H]1C[C@@H]1[C@@H](P)C=P.F
barrier: 64.7 kcal/mol

reactant: C[C@H]1C[C@@H]1[C@@H](P)CPF
product: C=CCCC(P)CPF
barrier: 74.2 kcal/mol